Computed reactions and their energies (gas phase, electronic energies; products apart; closed-shell steps only)

# CN1C=NCN1
* CN1C=[NH+]C[N-]1, ΔE = 0.97 ± 0.02 eV
* C=N/C=N\CN, ΔE = -0.21 ± 0.02 eV

---

# C=C(OC)OC(O)(P)P
* COC(C)=O.O=C(P)P, ΔE = -1.08 ± 0.03 eV
* COC(C)=O.OC(=P)P, ΔE = -0.84 ± 0.03 eV
* C=C(O)OC.O=C(P)P, ΔE = 0.05 ± 0.03 eV
* C=C(OC)OC(=O)P.P, ΔE = 0.01 ± 0.03 eV
* C=C(OC)OC(=P)P.O, ΔE = 0.43 ± 0.03 eV

---

# CCN(S)C1C=N1
* C=[N+]=CN([S-])CC, ΔE = -0.99 ± 0.02 eV
* CCN(S)[C]C=N, ΔE = 0.32 ± 0.02 eV
* C/C=N/S.C1=NC1, ΔE = 0.69 ± 0.02 eV
* C/C=N\S.C1=NC1, ΔE = 0.71 ± 0.02 eV
* C1=CN1.CCN=S, ΔE = 2.91 ± 0.09 eV

---

# C=COC#CNCO
* C=COC=C=N.C=O, ΔE = 0.18 ± 0.02 eV
* C=COC#CN.C=O, ΔE = 0.79 ± 0.02 eV
* C=COC#CN=C.O, ΔE = 0.58 ± 0.02 eV